Easiest reactions found, calculated (gas phase, no zero-point energy; reactants and products apart; machine-learned potential, ±0.6 kcal/mol)

**C=CC(C)=O.CNC**
- C/C(O)=C/CN(C)C: barrier 9.8 kcal/mol, ΔE = -16.1 kcal/mol  (addition)
- C=CC(C)(O)N(C)C: barrier 27.6 kcal/mol, ΔE = -8.0 kcal/mol  (addition)
- CC(=O)CCN(C)C: barrier 34.6 kcal/mol, ΔE = -19.9 kcal/mol  (addition)
- CC(=O)C(C)N(C)C: barrier 47.6 kcal/mol, ΔE = -20.0 kcal/mol  (addition)
- CNCC/C=C(/C)O: barrier 52.1 kcal/mol, ΔE = -19.7 kcal/mol  (addition)
- C.C=CC(=O)N(C)C: barrier 67.0 kcal/mol, ΔE = -14.8 kcal/mol

**CC(=O)/C=C/S(C)(=O)=O.CNC**
- CC(=O)/C=C/N(C)C.CS(=O)O: barrier 20.0 kcal/mol, ΔE = -5.9 kcal/mol
- CNCC(C=S(C)(=O)O)C(C)=O: barrier 68.2 kcal/mol, ΔE = +12.8 kcal/mol  (addition)